Computed activation energies (gas phase, electronic energies; closed-shell steps only; machine-learned potential, ±0.8 kcal/mol)

Reactions of CC/C(F)=C1\NCC(C)(Cl)S1
→ C=C(Cl)CNC(=S)C(F)CC: barrier 62 kcal/mol
→ CC=C=C1NCC(C)(Cl)S1.F: barrier 77 kcal/mol  (loss of hydrogen fluoride)
→ CC[C@@H](F)C1=NC[C@@](C)(Cl)S1: barrier 77 kcal/mol